Loss of ethane, calculated barrier and reaction energy (gas phase, electronic energies; products apart; closed-shell steps only; from a machine-learned potential)

(barrier, reaction energy; kJ/mol)
CCB(O)C(C)(Br)CO | CC.CC1(Br)COB1O | 245 ± 3 | 4 ± 3
CCC(O)(/C=N/N)OC | CC.COC(=O)/C=N/N | 357 ± 3 | 0 ± 3
CC/C(O)=C(\Cl)CC | CC.CCC(Cl)=C=O | 378 ± 2 | 101 ± 2
CC[C@H](N)C[C@](N)(Cl)[C@H](C)O | CC.C[C@H](O)[C@@](N)(Cl)CC=N | 460 ± 3 | 71 ± 3
CC[C@]1(N)CSC[C@@H](C)C1 | CC.CC1CSCC(=N)C1 | 440 ± 3 | 69 ± 3
CCC1(C)C=CC1 | CC.CC1=CC=C1 | 391 ± 9 | 235 ± 1
CCC(=N)NSC | CC.CSN=C=N | 396 ± 2 | 102 ± 2